Substituent effects on [R]CS(=O)(=O)Cl with borohydride, calculated (gas phase, no zero-point energy; relative to the pair in contact; lowest routes found; from a machine-learned potential)

R = propynyl: CC#CCS(=O)(=O)Cl.[BH4-] → CC#CC[SH](=O)=O.[BH3-]Cl

barrier, kcal/mol
CC#CCS(=O)(=O)Cl.[BH4-] → CC#CC[SH](=O)=O.[BH3-]Cl: 15.7 ± 0.7
O=S(=O)(Cl)CCl.[BH4-] → O=[SH](=O)CCl.[BH3-]Cl: 29.1 ± 0.6
C#CCS(=O)(=O)Cl.[BH4-] → C#CC[SH](=O)=O.[BH3-]Cl: 33.3 ± 0.6
O=S(=O)(Cl)CCCl.[BH4-] → O=[SH](=O)CCCl.[BH3-]Cl: 33.6 ± 0.7
O=S(=O)(Cl)CCc1ccccc1.[BH4-] → O=[SH](=O)CCc1ccccc1.[BH3-]Cl: 35.2 ± 1.1
CC(=O)CCS(=O)(=O)Cl.[BH4-] → CC(=O)CC[SH](=O)=O.[BH3-]Cl: 36.9 ± 0.7
C=CCCS(=O)(=O)Cl.[BH4-] → C=CCC[SH](=O)=O.[BH3-]Cl: 39.5 ± 0.8
C[Si](C)(C)CS(=O)(=O)Cl.[BH4-] → C[Si](C)(C)C[SH](=O)=O.[BH3-]Cl: 40.9 ± 0.8